Computed barriers for different R in [R]CC#N with isoprene (addition) (electronic energies, gas phase; relative to separate molecules; lowest routes found; from a machine-learned potential, ±3 kJ/mol)

R = dimethylamino: C=CC(=C)C.CN(C)CC#N → C=C(C)CCN=C=CN(C)C

| R | barrier (kJ/mol) | reaction energy (kJ/mol) |
|---|---|---|
| dimethylamino | 200 | +50 |
| H | 209 | +51 |
| propynyl | 185 | +22 |
| chloro | 198 | +37 |
| carbamoyl | 188 | +24 |